Isomers, calculated energies in kJ/mol (gas phase, no zero-point energy; best shapes found)

isomer,energy
CC(=S)C(=O)C(O)(F)N(C)C,0
C/C(S)=C(\ON(C)C)C(=O)F,113 ± 3
CC(=S)C(ON(C)C)C(=O)F,118 ± 3
CC(=S)/C(ON(C)C)=C(\O)F,148 ± 3
CC1=C(ON(C)C)C(O)(F)S1,191 ± 3

---

isomer,energy
COC(C=C=S)SCO,0
CO/C=C1/SC1SCO,21 ± 3
C#CSC(OC)SCO,75 ± 3

---

isomer,energy
CC1C[SiH2]N1C,0
C=C(C)N(C)[SiH3],16 ± 2
C/N=C(\C)C[SiH3],49 ± 2
CN/C(C)=C\[SiH3],58 ± 2

---

isomer,energy
C[Si@H]1[C@@H](O)[C@@H]2C=CNN21,0
C=C[C@@H]1N=N[Si@@H](C)[C@H]1O,9 ± 3
C[Si@@H]1N=NC2(CC2)[C@@H]1O,14 ± 3
C/C=C/N=N\[SiH](C)C=O,57 ± 3
C[C@H]1[C@H]2[C@H](O)[Si](C)=NN21,141 ± 3

---

isomer,energy
CC1[B-]2(C)C(=[OH+])C12C,0
C[BH-]1C(C)C1(C)C#[O+],14 ± 2
CB1C(=O)[C@@H](C)[C@@H]1C,21 ± 2
CB1[C@@H](C)[C@@]1(C)C=O,47 ± 2

---

isomer,energy
O=CC1=NN=CC2SNN12,0
N=[N+]1C(=C=O)N=NCC1[S-],49 ± 3
N=[S+]C1CN=NC(=C=O)[N-]1,52 ± 3
O=C=C1N=NCC2SNN12,55 ± 3
O=C=C1N=NCC=[N+]1N[S-],97 ± 3
O=C1[C@@H]2N1N=C[C@H]1SNN21,103 ± 3
O=C=C1[N-]NCC2SN=[N+]12,150 ± 9

---

isomer,energy
O=C1CCC(F)=C1O,0
O=C1CC(F)CC1=O,14 ± 2
O=C1C(O)=CCC1F,18 ± 2
O=C1CCC(F)C1=O,37 ± 2
O=C[C@@H]1C[C@@H](F)C1=O,101 ± 2
C=CC(F)C(=O)C=O,120 ± 2
C=CC(F)C(O)=C=O,179 ± 2

---

isomer,energy
O[C@H]1C=C(F)[C@@H](F)C1,0
O[C@@H]1CC=C(F)[C@@H]1F,6 ± 2
O=CCC/C(F)=C/F,51 ± 2
C=C[C@@H](F)[C@H](F)C=O,55 ± 2
F[C@@H]1[C@H]2CC[C@]1(F)O2,68 ± 2

---

isomer,energy
Bc1ccc(C)s1,0
BC#C/C=C(\C)S,192 ± 2
BC#CCC(C)=S,208 ± 2
BC#CCC(=C)S,222 ± 2
BC1=C=CC(C)S1,330 ± 9

---

isomer,energy
C[C@H]1SCO[C@@]1(C)Cl,0
C[C@@H]1OCS[C@]1(C)Cl,19 ± 2
C[C@@H]1OCSC[C@@H]1Cl,21 ± 2
C=CC(C)(Cl)SCO,75 ± 2
C/C(Cl)=C(\C)OCS,94 ± 2